Isomers, calculated energies in kJ/mol (gas phase, no zero-point energy; best shapes found; machine-learned potential, ±2 kJ/mol)

C[Se][C@H]1CCO[C@@H]1C < C[Se]C/C=C\CCO < C=CC(CCO)[Se]C
0, 45, 57

N#CC(=O)OCC=N < C=NCOC(=O)C#N < N=C1C(=O)OC2CN12 < N#CC(=O)OC1CN1
0, 16, 33, 62